Calculated start, saddle point and product (electronic energies, gas phase; from a machine-learned potential, ±3 kJ/mol)

O=C(S)C1=NNC(Br)C1=O → O=C1C(C(O)=S)=NNC1Br ([1,3] hydrogen shift)

Start (Å)
O 2.614 -0.284 0.815
C 1.483 -0.541 1.134
S 1.028 -1.291 2.688
C 0.328 -0.250 0.259
N -0.886 -0.449 0.662
N -1.763 -0.170 -0.336
C -1.139 0.535 -1.405
Br -1.401 2.475 -1.267
C 0.351 0.270 -1.134
O 1.255 0.432 -1.902
H 2.307 -1.343 3.079
H -2.681 0.085 -0.010
H -1.477 0.249 -2.392

Saddle point (Å), 133 kJ/mol above the start
O 1.709 -0.545 2.101
C 1.595 -0.726 0.850
S 2.863 -1.669 0.246
C 0.478 -0.161 0.111
N 0.326 -0.400 -1.158
N -0.741 0.271 -1.629
C -1.545 0.823 -0.590
Br -3.111 -0.286 -0.205
C -0.602 0.723 0.621
O -0.742 1.269 1.678
H 2.793 -1.298 1.852
H -1.134 -0.099 -2.478
H -1.914 1.821 -0.788

Product (Å), 12 kJ/mol from the start
O 1.642 -0.511 2.030
C 1.682 -0.812 0.728
S 2.849 -1.712 0.042
C 0.537 -0.221 0.031
N 0.341 -0.423 -1.239
N -0.731 0.281 -1.663
C -1.502 0.798 -0.585
Br -3.062 -0.320 -0.184
C -0.525 0.663 0.591
O -0.635 1.191 1.662
H 2.418 -0.928 2.430
H -1.160 -0.083 -2.497
H -1.879 1.801 -0.737

Changing bonds at start, saddle and product (Å; atoms numbered as listed): S3–H11 1.34, 1.65, 2.55; O1–H11 2.52, 1.34, 0.97


CC[C@H](OC#N)O[C@@H](C)CS → C/C=C/OC(C)CS.N=C=O (loss of isocyanic acid)

Start (Å)
C 1.791 0.716 2.839
C 1.721 0.139 1.434
C 0.371 0.315 0.791
O -0.685 -0.308 1.632
C -0.583 -1.591 1.734
N -0.523 -2.745 1.840
O 0.378 -0.258 -0.449
C -0.774 0.034 -1.267
C -0.549 1.319 -2.032
C -0.934 -1.186 -2.157
S -2.423 -1.141 -3.185
H 2.792 0.596 3.247
H 1.094 0.215 3.508
H 1.555 1.780 2.841
H 1.951 -0.928 1.434
H 2.444 0.621 0.777
H 0.031 1.352 0.786
H -1.650 0.115 -0.618
H 0.341 1.225 -2.654
H -0.408 2.160 -1.352
H -1.405 1.533 -2.667
H -0.931 -2.087 -1.550
H -0.094 -1.246 -2.850
H -3.291 -1.398 -2.199

Saddle point (Å), 107 kJ/mol above the start
C 1.863 0.530 2.786
C 1.622 -0.164 1.458
C 0.572 0.316 0.655
O -1.395 -1.342 1.131
C -0.565 -2.042 1.666
N 0.385 -2.577 2.154
O 0.555 0.097 -0.616
C -0.709 0.356 -1.317
C -0.611 1.709 -1.977
C -0.866 -0.812 -2.270
S -2.477 -0.812 -3.091
H 2.398 -0.135 3.458
H 0.918 0.788 3.262
H 2.449 1.440 2.663
H 1.148 -1.260 1.752
H 2.503 -0.442 0.885
H -0.274 0.845 1.087
H -1.496 0.315 -0.567
H 0.236 1.737 -2.661
H -0.488 2.493 -1.231
H -1.524 1.903 -2.536
H -0.731 -1.744 -1.729
H -0.119 -0.756 -3.061
H -3.176 -1.211 -2.024

Product (Å), -28 kJ/mol from the start
C 2.235 0.995 2.637
C 1.944 0.351 1.318
C 0.759 0.449 0.714
O -1.932 -2.637 0.362
C -0.992 -2.499 1.042
N -0.066 -2.474 1.821
O 0.492 -0.185 -0.459
C -0.727 0.216 -1.103
C -0.624 1.633 -1.625
C -0.944 -0.806 -2.204
S -2.596 -0.720 -2.938
H 2.517 0.256 3.388
H 1.367 1.538 3.009
H 3.064 1.700 2.554
H 0.637 -1.747 1.789
H 2.731 -0.202 0.821
H -0.066 1.000 1.155
H -1.543 0.135 -0.375
H 0.221 1.708 -2.310
H -0.476 2.344 -0.815
H -1.536 1.899 -2.156
H -0.775 -1.808 -1.821
H -0.240 -0.629 -3.016
H -3.234 -1.288 -1.908

Changing bonds at start, saddle and product (Å; atoms numbered as listed): C2–H15 1.09, 1.23, 2.52; C3–O4 1.49, 2.62, 4.11; N6–H15 3.10, 1.57, 1.01